Calculated reaction path (gas phase, no zero-point energy; ±0.7 kcal/mol)

C#CB1N=C(CCN)C[SiH2]1 → C#CB1NC(=C)C[SiH2]1.C=N

21
reactant, positions in Å
C -4.194 1.245 -1.115
C -3.207 0.728 -0.633
B -2.017 0.005 -0.039
N -0.799 0.684 0.339
C 0.235 -0.078 0.504
C 1.492 0.472 1.091
C 2.580 0.646 0.014
N 2.277 1.608 -1.032
C 0.210 -1.533 0.084
Si -1.641 -1.951 0.269
H -5.052 1.711 -1.534
H 1.861 -0.222 1.851
H 1.274 1.433 1.555
H 2.783 -0.318 -0.454
H 3.500 0.957 0.506
H 1.417 1.361 -1.507
H 2.114 2.522 -0.627
H 0.933 -2.128 0.640
H 0.464 -1.612 -0.976
H -2.114 -2.971 -0.690
H -1.892 -2.441 1.643

21
transition state, 35 kcal/mol above the reactant
C -3.521 1.740 -1.249
C -2.682 1.055 -0.702
B -1.675 0.139 -0.021
N -0.367 0.569 0.317
C 0.512 -0.382 0.732
C 1.698 0.019 1.307
C 2.405 1.174 -0.490
N 1.326 1.562 -1.154
C 0.195 -1.814 0.383
Si -1.710 -1.819 0.453
H -4.250 2.350 -1.723
H 2.440 -0.716 1.588
H 1.717 0.966 1.826
H 3.087 0.452 -0.920
H 2.811 1.854 0.242
H 1.120 0.953 -1.938
H 0.393 1.493 -0.444
H 0.732 -2.519 1.011
H 0.468 -2.003 -0.661
H -2.305 -2.794 -0.489
H -2.169 -2.161 1.818

21
product, -3 kcal/mol relative to the reactant
C -2.559 1.165 -2.000
C -1.930 0.443 -1.255
B -1.208 -0.505 -0.300
N 0.087 -0.232 0.152
C 0.750 -1.077 1.066
C 1.884 -0.699 1.667
C 1.746 3.249 -1.432
N 0.882 2.402 -1.045
C 0.058 -2.405 1.271
Si -1.724 -2.188 0.660
H -3.120 1.784 -2.657
H 2.385 -1.363 2.354
H 2.320 0.271 1.476
H 1.504 4.143 -2.005
H 2.790 3.083 -1.184
H -0.059 2.657 -1.343
H 0.583 0.613 -0.131
H 0.165 -2.740 2.300
H 0.539 -3.151 0.634
H -2.191 -3.356 -0.116
H -2.677 -1.977 1.773

Changing bonds at start, saddle and product (Å; atoms numbered as listed): C6–C7 1.54, 2.25, 5.02; N8–H17 1.01, 1.18, 2.03; N4–H17 3.58, 1.42, 1.02